Calculated reaction energies (gas phase, no zero-point energy; reactants and products apart; closed-shell steps only; ±0.6 kcal/mol)

reaction, reaction energy (kcal/mol)
C/C=C\S[SiH3].C=C(O)C1C=C1 -> CC(CS[SiH3])CC(=O)C1C=C1 | -34.3
C/C=C\S[SiH3].C=C(O)C1C=C1 -> C=C[C@@H](C[C@H](O)C1C=C1)S[SiH3] | -17.5
C[C@@]12CC[C@@H]([SiH2]1)N(O)C2 -> CC1([SiH2]O)CCC=NC1 | -67.5
C[C@@]12CC[C@@H]([SiH2]1)N(O)C2 -> CC1(CNO)CC=C[SiH2]1 | 2.0
C[C@@]12CC[C@@H]([SiH2]1)N(O)C2 -> CC12CCC(=NC1)[SiH2]2.O | 32.5
C[C@@]12CC[C@@H]([SiH2]1)N(O)C2 -> CC1(C)CCC(N=O)[SiH2]1 | 3.9
C/C=C(/NO)N(C)C=S -> C/N=C(\NO)C(C)C=S | 6.9
C/C=C(/NO)N(C)C=S -> C=C[C@@]1(NO)[C@@H](S)N1C | 30.3
C/C=C(/NO)N(C)C=S -> CC/C(=N/O)N(C)C=S | -11.7
C/C=C(/NO)N(C)C=S -> CN/C(=N/O)C(C)C=S | -3.7
C/C=C(/NO)N(C)C=S -> C/C=C(/[N-]O)[NH+](C)C=S | 55.4